Isomers, calculated energies in kJ/mol (gas phase, no zero-point energy; best shapes found)

CP(N)OC1(Cl)CCC(=O)C1  0
CC/C(=C\C(=O)Cl)OP(C)N  36 ± 3
CP(N)OC1(Cl)C=C(O)CC1  46 ± 3
CCC(Cl)(C=C=O)OP(C)N  94 ± 3

CC1CCC(=O)N[Si]1(C)C  0
C[Si](C)(C)C1CCC(=O)N1  89 ± 3
C[Si](C)(C)/C=C/CC(N)=O  128 ± 3
C[Si](C)(C)C1CCC(O)=N1  134 ± 3
C[Si](C)(C)C(=N)CCC=O  205 ± 3
C=C(O)NC(=C)[Si](C)(C)C  246 ± 3
C[Si](C)(C)[C-]1CCC(O)=[NH+]1  317 ± 3

C=C=C(C)CC(C)C=O  0
C=C=C(C)CCCC=O  4 ± 2
C=C=C(C)C[C@@H]1C[C@H]1O  74 ± 2
C=C1O[C@@H]2C[C@H]2C[C@H]1C  124 ± 2

C=C(C)CC(C)SN  0
C=C(CC)C(C)SN  2 ± 2
C[C@@H]1C[C@@H]1[C@H](C)SN  32 ± 2

CN1CC/C(=C/O)C1Cl  0
CN1CC/C(=C\O)C1Cl  8 ± 3
C=NCC/C(=C/Cl)CO  86 ± 3
C=NCC(Cl)C(=C)CO  87 ± 3
C=NCC/C=C(/Cl)CO  89 ± 3
C=NCCC1(CCl)CO1  125 ± 3

C/C=C(\C)C(=N)C(N)Br  0
C/C=C(\C)C(N)(Br)C=N  16 ± 3
C/C=C(\C)[C@@]1(N)N[C@H]1Br  89 ± 3
CC[C@]1(C)N[C@@]12N[C@H]2Br  167 ± 3